Easiest reactions found, calculated (gas phase, electronic energies; products apart; closed-shell steps only)

From N=C1NCCC1F

| product | barrier (kcal/mol) | reaction energy (kcal/mol) |
|---|---|---|
| F.N=C1C=CCN1 | 63 ± 1 | 8 ± 1 |
| N#CC(F)CCN | 71 ± 1 | 8 ± 1 |
| N=C1CC(F)CN1 | 88 ± 1 | -2 ± 1 |
| C=CC(F)C(=N)N | 91 ± 2 | 11 ± 1 |
| N#CNCCCF | 105 ± 1 | 12 ± 1 |
| C=NC(=N)C(C)F | 117 ± 1 | 17 ± 1 |